Easiest reactions found, calculated (gas phase, electronic energies; products apart; ±0.7 kcal/mol)

product, reaction energy, barrier (kcal/mol)

From C=N[C@@](S)(Cl)C[C@H](C)CP
C=NC(=S)CC(C)CP.Cl	6.1	24.0  (loss of hydrogen chloride)
C=N/C(S)=C/C(C)CP.Cl	13.5	29.4  (loss of hydrogen chloride)
C=[NH+][C@@]([S-])(Cl)C[C@H](C)CP	20.7	31.7  ([1,3] hydrogen shift)
C/N=C(\S)Cl.C=C(C)CP	15.3	54.6
C=N/C(Cl)=C/C(C)CP.S	13.8	55.4  (loss of hydrogen sulfide)